Calculated relative energies of isomers, kcal/mol (gas phase, no zero-point energy; best shapes found)

| isomer | energy |
|---|---|
| NC1=NCC(N)O1 | 0.0 |
| N=C1NCC(N)O1 | 2.6 ± 0.5 |
| N=CCNC(=N)O | 11.0 ± 0.5 |
| N=C(O)N/C=C/N | 13.2 ± 0.5 |
| N#CNCC(N)O | 16.8 ± 0.5 |
| N=C=NCC(N)O | 20.7 ± 0.5 |
| N#COC(N)CN | 24.2 ± 0.5 |

| isomer | energy |
|---|---|
| NC1(Br)C=C1 | 0.0 |
| NC1C=C1Br | 5.8 ± 0.3 |
| N/C=C\[C]Br | 8.9 ± 0.3 |

| isomer | energy |
|---|---|
| CC#CC#CC#CF | 0.0 |
| C=C=C=C=CC#CF | 13.7 ± 0.6 |
| CC1=C=C=C=C=C1F | 31.0 ± 0.6 |

| isomer | energy |
|---|---|
| C#CC1=C([O-])C=CC(=O)C1F | 0.0 |
| C#CC1=CC([O-])(F)C=CC1=O | 3.0 ± 0.8 |
| C#CC1=CC(=O)C=CC1([O-])F | 3.2 ± 0.8 |
| C#CC1=CC(=O)C(F)C=C1[O-] | 7.2 ± 0.8 |

| isomer | energy |
|---|---|
| CC1(C)CCC(N)C1 | 0.0 |
| CC(=N)CC(C)(C)C | 5.3 ± 0.6 |
| C=C(N)CC(C)(C)C | 8.9 ± 0.6 |
| C=C([NH3+])[CH-]C(C)(C)C | 72.2 ± 0.6 |
| [CH-]=C([NH3+])CC(C)(C)C | 80.2 ± 0.6 |

| isomer | energy |
|---|---|
| C#CC1=NCCC1O | 0.0 |
| C=C1OC2CCN=C12 | 10.7 ± 0.6 |
| C#C/C=N/CCC=O | 13.2 ± 0.6 |
| C#C/C(C=O)=N/CC | 15.2 ± 0.6 |
| C#C[C@]12NCC[C@H]1O2 | 15.9 ± 0.6 |
| C=C=C=NCCC=O | 18.3 ± 0.6 |

| isomer | energy |
|---|---|
| C[C@H]1C[C@@H](C=O)CC[C@H]1O | 0.0 |
| C[C@H]1CC(CO)=CC[C@H]1O | 9.5 ± 0.4 |
| C[C@H]1C[C@@]2(CC[C@H]1O)CO2 | 18.6 ± 0.4 |
| C/C=C(/CO)CC(C)C=O | 21.3 ± 0.4 |
| CCC/C(=C\CC=O)CO | 24.0 ± 0.4 |
| C=C[C@@H](CO)C[C@H](C)C=O | 25.9 ± 0.4 |

| isomer | energy |
|---|---|
| C=C(CC)/C(F)=N/C | 0.0 |
| CCC(=C=NC)CF | 18.9 ± 0.6 |
| CNC1=C(CF)C1C | 44.4 ± 0.6 |

| isomer | energy |
|---|---|
| O=CNCBr | 0.0 |
| N=COCBr | 17.4 ± 0.3 |
| N[C@H]1O[C@H]1Br | 30.2 ± 0.3 |

| isomer | energy |
|---|---|
| CO[C@H]1[C@H](CO)CNC1(C)C | 0.0 |
| CNC(C)(C)C(CC=O)OC | 7.7 ± 0.8 |
| CNC(C)(C)C(/C=C/O)OC | 15.4 ± 0.8 |